Loss of hydrogen fluoride: 8 computed examples (gas phase, electronic energies; products apart; closed-shell steps only; ±0.6 kcal/mol)

reaction energy in kcal/mol
- FC1CN=CSC1 → C1=CSC=NC1.F: 11.4
- F[C@@H]1C=NC[C@@]1(Br)CCl → ClCC1(Br)C=CN=C1.F: 10.1
- CC1(F)[SiH2]CSC1=O → C=C1[SiH2]CSC1=O.F: 6.3
- CC(C)C(F)(CS)CCO → CC(C)=C(CS)CCO.F: 14.1
- C[C@@H]([C@H](F)Cl)C(C)(C)N → C/C(=C/Cl)C(C)(C)N.F: 14.1
- C=CC(F)(Cl)CBr → C=C/C(Cl)=C/Br.F: 11.2
- O=C(F)C1=CC=NCC1(F)S → F.O=C(F)C1=CC=NCC1=S: 7.6
- N[C@]12C[C@]1(F)C2 → F.NC12C=C1C2: 21.8